Calculated reaction path (gas phase, electronic energies; from a machine-learned potential, ±0.6 kcal/mol)

FC#CC1=NCOC1 → FC#Cc1cocn1.[H][H] (loss of hydrogen)

Start (Å)
F 0.37 -0.61 4.14
C 0.17 -0.39 2.90
C -0.05 -0.16 1.74
C -0.20 0.07 0.34
N -1.18 0.72 -0.17
C -0.97 0.71 -1.60
O 0.28 0.08 -1.88
C 0.78 -0.45 -0.67
H -0.95 1.73 -1.98
H -1.79 0.17 -2.08
H 0.79 -1.54 -0.68
H 1.79 -0.09 -0.49

Saddle point (Å), 55.2 kcal/mol above the start
F 0.34 -0.55 4.16
C 0.21 -0.29 2.92
C 0.07 -0.03 1.76
C -0.05 0.26 0.37
N -1.06 0.90 -0.18
C -0.82 0.77 -1.52
O 0.51 0.53 -1.76
C 0.79 -0.23 -0.67
H -1.34 1.37 -2.25
H -1.07 -0.67 -1.56
H -0.32 -1.17 -1.12
H 1.79 -0.64 -0.60

Product (Å), +13.0 kcal/mol from the start
F 0.28 -0.46 4.19
C 0.23 -0.18 2.95
C 0.19 0.08 1.78
C 0.12 0.39 0.39
N -0.96 1.06 -0.18
C -0.65 1.14 -1.42
O 0.54 0.60 -1.76
C 1.02 0.11 -0.58
H -1.22 1.59 -2.22
H -1.54 -1.72 -1.65
H -0.93 -1.99 -1.34
H 1.98 -0.37 -0.60

Changing bonds at start, saddle and product (Å; atoms numbered as listed): C6-H10 1.09, 1.47, 3.00; C8-H11 1.09, 1.52, 2.97; H10-H11 3.39, 1.00, 0.74


CCC1=CCCNN1 → C=CC(=N)CC.C=N (retro-[4+2] cycloaddition)

Start (Å)
C -0.38 0.94 -2.58
C 0.24 -0.28 -1.90
C 0.14 -0.25 -0.41
C 1.20 -0.27 0.41
C 1.06 -0.35 1.91
C -0.41 -0.53 2.30
N -1.31 0.24 1.44
N -1.16 -0.27 0.11
H 0.05 1.86 -2.19
H -0.21 0.91 -3.66
H -1.46 0.99 -2.43
H 1.29 -0.35 -2.17
H -0.24 -1.19 -2.27
H 2.19 -0.29 -0.02
H 1.47 0.55 2.37
H 1.65 -1.18 2.30
H -0.70 -1.57 2.21
H -0.58 -0.21 3.33
H -0.96 1.20 1.44
H -1.87 0.13 -0.49

Saddle point (Å), 43.2 kcal/mol above the start
C -0.25 1.27 -2.01
C 0.44 -0.09 -1.94
C 0.30 -0.72 -0.57
C 1.26 -0.49 0.43
C 0.93 -0.84 1.74
C -0.63 0.18 2.20
N -1.60 0.02 1.27
N -0.78 -1.35 -0.17
H 0.18 1.96 -1.29
H -0.15 1.70 -3.01
H -1.32 1.17 -1.80
H 1.50 0.02 -2.17
H 0.02 -0.77 -2.69
H 2.09 0.18 0.22
H 1.63 -0.62 2.53
H 0.38 -1.77 1.84
H -0.82 -0.32 3.14
H -0.15 1.15 2.29
H -1.50 0.74 0.56
H -1.52 -1.33 -0.87

Product (Å), +10.9 kcal/mol from the start
C 0.02 1.13 -1.74
C 0.55 -0.31 -1.79
C 0.58 -0.93 -0.42
C 1.64 -0.43 0.49
C 1.74 -0.80 1.77
C -1.95 0.40 1.61
N -2.85 1.10 1.05
N -0.25 -1.81 0.00
H 0.63 1.74 -1.08
H 0.04 1.58 -2.73
H -1.00 1.14 -1.38
H 1.56 -0.31 -2.21
H -0.08 -0.91 -2.44
H 2.36 0.27 0.07
H 2.53 -0.43 2.40
H 1.02 -1.50 2.19
H -2.14 -0.65 1.80
H -0.97 0.78 1.91
H -2.52 2.06 0.93
H -0.91 -2.04 -0.73

Bond lengths, start to saddle to product (Å; atoms in order): C5-C6 1.53, 1.92, 3.88; N7-N8 1.42, 2.15, 4.04